Isomers, calculated energies in kcal/mol (gas phase, electronic energies; best shapes found)

NOC1(Cl)CCNCC1=O  0.0
NOC1(Cl)CCNC=C1O  4.6 ± 0.7
C=C(O)C(Cl)(CC=N)ON  17.1 ± 0.7
C=NCCC(Cl)(C=O)ON  20.9 ± 0.7
NO[C@]1(Cl)CCN2C[C@]21O  21.2 ± 0.7

---

CSN(C)/C(N)=N/N  0.0
C/N=C(\N)N(N)SC  3.4 ± 0.6
CSN(C)C(=N)NN  3.7 ± 0.6
CS[NH+](C)C(=N)[N-]N  38.7 ± 0.6

---

CC(N)(N)S  0.0
NC(N)CS  3.1 ± 0.3
CC(N)([NH3+])[S-]  18.5 ± 0.3

---

CCC(=O)C(=O)CCl  0.0
C=C(OCl)C(=O)CC  48.8 ± 0.6
CCC1=C(CCl)OO1  85.9 ± 0.6